Isomers, calculated energies in kcal/mol (gas phase, electronic energies; best shapes found; ±0.4 kcal/mol)

C=C=C1CCC[C@@H](O)[C@H]1OC  0.0
C=C/C(=C\OC)CCCC=O  0.5
C=C=C(CCCC=O)COC  16.1
C=C=C(CCC)C(C=O)OC  16.6